Substituent effects on [R]C(C)=C=O with acetic acid (addition), calculated (gas phase, electronic energies; relative to separate molecules; lowest routes found)

R = chloro: CC(=O)O.CC(Cl)=C=O → CC(=O)OC(=O)C(C)Cl

| R | barrier (kJ/mol) | reaction energy (kJ/mol) |
|---|---|---|
| chloro | 47 ± 3 | -125 ± 3 |
| H | 55 ± 1 | -112 ± 1 |
| fluoromethyl | 61 ± 3 | -106 ± 3 |
| mercapto | 61 ± 3 | -105 ± 3 |
| vinyl | 68 ± 2 | -89 ± 2 |
| silyl | 77 ± 3 | -80 ± 3 |